Lowest calculated barriers found (gas phase, no zero-point energy; products apart; from a machine-learned potential)

From CC/C(C)=C1\C\C1=C/S

| product | reaction energy (kcal/mol) | barrier (kcal/mol) | kind |
|---|---|---|---|
| CC/C(C)=C(\C)C1=CS1 | +1.5 ± 0.6 | 42.1 ± 0.7 |  |
| C=C(CC)C1=C(CS)C1 | +4.6 ± 0.6 | 48.5 ± 0.6 | [1,5] hydrogen shift |
| C=C(C=S)/C=C(\C)CC | -26.9 ± 0.6 | 78.9 ± 0.7 |  |

From C=CCN=C=S

| product | reaction energy (kcal/mol) | barrier (kcal/mol) | kind |
|---|---|---|---|
| C=CCSC#N | +2.9 ± 0.4 | 28.5 ± 0.4 | [3,3] sigmatropic shift |
| S=C1CC2CN12 | +34.1 ± 0.4 | 51.1 ± 2.0 |  |
| C=C=C.N#CS | +39.0 ± 0.4 | 59.4 ± 0.5 |  |
| C1N=C2SCC12 | +48.7 ± 0.4 | 70.7 ± 0.4 |  |
| SC1=NCC=C1 | -5.7 ± 0.4 | 73.8 ± 0.5 |  |
| S=C1C2CN1C2 | +56.4 ± 0.4 | 82.0 ± 0.4 |  |

From C/C(S)=N/CCCN

| product | reaction energy (kcal/mol) | barrier (kcal/mol) | kind |
|---|---|---|---|
| CC(=S)/N=C/CCN.[H][H] | +30.1 ± 0.6 | 52.0 ± 0.6 | loss of hydrogen |
| CC1(S)NCCCN1 | -6.8 ± 0.6 | 55.0 ± 0.6 |  |
| C=NC(C)=S.CCN | +23.0 ± 0.6 | 61.4 ± 0.6 |  |
| C/C=N/CCC=N.S | +20.6 ± 0.6 | 66.3 ± 0.6 | loss of hydrogen sulfide |
| C=C(S)NCCCN | +9.4 ± 0.6 | 66.4 ± 0.6 | [1,3] hydrogen shift |
| C.NCCCN=C=S | +3.4 ± 0.6 | 80.9 ± 0.6 | loss of methane |

From C/C=C(/N)C(O)(Br)CC

| product | reaction energy (kcal/mol) | barrier (kcal/mol) | kind |
|---|---|---|---|
| Br.C/C=C(/N)C(=O)CC | +8.1 ± 0.7 | 21.1 ± 0.7 | loss of hydrogen bromide |
| Br.C=C/C(N)=C(/O)CC | +14.3 ± 0.7 | 29.2 ± 0.6 | loss of hydrogen bromide |
| CCC(=N)C(O)(Br)CC | -4.8 ± 0.6 | 66.7 ± 0.6 | [1,3] hydrogen shift |
| C/[C-]=C(/[NH3+])C(O)(Br)CC | +62.9 ± 0.6 | 68.8 ± 0.7 | [1,3] hydrogen shift |